Calculated reactions, lowest barriers found (gas phase, no zero-point energy; reactants and products apart; closed-shell steps only)

# CN(C)CC(Br)C(F)F

| product | barrier (kcal/mol) | reaction energy (kcal/mol) |
|---|---|---|
| Br.CN(C)/C=C/C(F)F | 56.7 ± 0.6 | 11.3 ± 0.7 |
| CN(C)C[C@H](F)[C@H](F)Br | 62.5 ± 0.6 | 6.9 ± 0.6 |
| Br.CN(C)/C=C\C(F)F | 63.9 ± 0.7 | 16.2 ± 0.7 |
| Br.CN(C)CC=C(F)F | 69.1 ± 2.1 | 22.8 ± 0.6 |
| CN(C)C/C(Br)=C\F.F | 71.3 ± 0.6 | 21.1 ± 0.6 |


# N#CCC(Br)c1ccc(F)cc1

| product | barrier (kcal/mol) | reaction energy (kcal/mol) |
|---|---|---|
| Br.N#C/C=C/c1ccc(F)cc1 | 49.6 ± 0.9 | 15.8 ± 0.8 |
| C=C=NC1C=C(F)C=C/C1=C/Br | 71.0 ± 0.8 | 60.1 ± 0.8 |
| N=C=CC(Br)c1ccc(F)cc1 | 91.3 ± 0.8 | 25.9 ± 0.8 |


# C1C[C@H]2CS[C@H](C2)O1

| product | barrier (kcal/mol) | reaction energy (kcal/mol) |
|---|---|---|
| SCC1C=COCC1 | 62.4 ± 0.6 | 15.2 ± 0.6 |
| O=CCC1C[CH-][SH+]C1 | 71.6 ± 0.6 | 63.4 ± 0.6 |
| OCCC1C=CSC1 | 73.3 ± 0.6 | 12.7 ± 0.6 |
| S=CCC1CCOC1 | 82.8 ± 0.6 | 23.1 ± 0.6 |
| [CH-]1CC2CCO[S+]1C2 | 84.6 ± 2.1 | 43.0 ± 0.6 |
| C=C[C@H]1CS[C@@H](O)C1 | 86.8 ± 0.6 | 11.1 ± 0.6 |
| C1C[C@@H]2OC[C@H]1CS2 | 129.5 ± 2.1 | 4.8 ± 0.6 |


# CN(N)C(=O)O.NC(=S)/C=C/Cl

| product | barrier (kcal/mol) | reaction energy (kcal/mol) |
|---|---|---|
| CN(N)C(=O)OC(Cl)CC(N)=S | 33.9 ± 0.8 | -14.8 ± 0.8 |
| CN(N)C(=O)OC(CCl)C(N)=S | 34.9 ± 0.8 | -15.1 ± 0.8 |